Calculated reactions (gas phase, no zero-point energy; closed-shell steps only; machine-learned potential, ±0.6 kcal/mol)

NC=C=C1CC(O)O1
1. N=CC#CCC(O)O; barrier 34.7 kcal/mol
2. N/C=C\C(=O)CC=O; barrier 40.2 kcal/mol
3. N/C=C/C(=O)CC=O; barrier 40.3 kcal/mol
4. NC=C=C(O)CC=O; barrier 43.7 kcal/mol


BCCOCC=C
1. [BH3-]C/C=[O+]/CC=C; barrier 18.2 kcal/mol
2. BCC=O.C=CC; barrier 47.8 kcal/mol
3. BC=C.C=CCO; barrier 48.2 kcal/mol
4. B[C@H]1COC[C@@H]1C; barrier 73.0 kcal/mol
5. B[C@H]1COC[C@H]1C; barrier 73.0 kcal/mol


C=CCC(O)(CS)NN
1. C=CC.NNC(=O)CS; barrier 47.7 kcal/mol
2. C[C@H]1C[C@](O)(CS)NN1; barrier 54.5 kcal/mol
3. C[C@H]1C[C@@](O)(CS)NN1; barrier 57.7 kcal/mol
4. C=CC/C(CS)=N/N.O; barrier 61.5 kcal/mol
5. C[C@H]1C[C@](CS)(NN)O1; barrier 67.8 kcal/mol